Calculated barriers (gas phase, electronic energies; closed-shell steps only; ±0.8 kcal/mol)

CC1(Br)CCCC(=O)OC1=O
- Br.C=C1CCCC(=O)OC1=O: barrier 56.0 kcal/mol
- Br.CC1=CCCC(=O)OC1=O: barrier 57.3 kcal/mol
- CC1(Br)CCC=C(O)OC1=O: barrier 72.4 kcal/mol
- C=C(Br)CCCC(=O)O[C]O: barrier 80.3 kcal/mol
- CC1(Br)CCCOC1=O.[C-]#[O+]: barrier 86.0 kcal/mol